Calculated reactions (gas phase, electronic energies; ±3 kJ/mol)

reaction, barrier (kJ/mol)
CCC1=NC(=O)C(=O)C2CN12 -> CC/C(N=C=O)=N/CC=C=O | 158
CCC1=NC(=O)C(=O)C2CN12 -> CCC1=NCC2OC(=N1)C2=O | 293
CCC1=NC(=O)C(=O)C2CN12 -> C/C=C1/N=C([O-])C(=O)C2C[NH+]12 | 298
CCC1=NC(=O)C(=O)C2CN12 -> CCc1nc(=O)c(=O)cc[nH]1 | 349
CSc1ccc(C(N)=O)o1 -> CSc1ccc(C(=N)O)o1 | 202
CSc1ccc(C(N)=O)o1 -> CSc1ccco1.N=C=O | 300
CSc1ccc(C(N)=O)o1 -> CO/C(=C\C=C=S)C(N)=O | 327
CSc1ccc(C(N)=O)o1 -> CSC1(N)C=CC(=C=O)O1 | 400